Easiest reactions found, calculated (electronic energies, gas phase; relative to separate molecules; closed-shell steps only)

reaction, reaction energy, barrier (kcal/mol)
C[C@]12COB[C@@]1(C)C2 >> BOCC1(C)C=C1C  +51.5 ± 0.6  65.8 ± 0.6
C[C@]12COB[C@@]1(C)C2 >> C[C@]12C=[O+][BH2-][C@@]1(C)C2  +34.3 ± 0.6  69.3 ± 0.6
C[C@]12COB[C@@]1(C)C2 >> C=C1BOCC1(C)C  -4.5 ± 0.6  72.2 ± 2.1
C[C@]12COB[C@@]1(C)C2 >> CC1=[BH-][O+]=CC(C)C1  +38.8 ± 0.6  76.1 ± 0.6
C[C@]12COB[C@@]1(C)C2 >> CC1=BOCC1(C)C  +52.3 ± 0.6  116.0 ± 2.1
CO/C(Cl)=C(/N)C(C)N >> C[C@H](N)[C@](C)(N)C(=O)Cl  -27.2 ± 0.6  42.8 ± 2.1
CO/C(Cl)=C(/N)C(C)N >> CO[C@H](Cl)[C@@]1(N)N[C@H]1C  +8.1 ± 0.6  70.9 ± 0.6
CO/C(Cl)=C(/N)C(C)N >> CNC(C)/C(N)=C(\O)Cl  -6.1 ± 0.6  72.1 ± 0.7
CO/C(Cl)=C(/N)C(C)N >> C/C=C(/N)C(N)(Cl)OC  -4.1 ± 0.6  79.5 ± 2.2
NC(S)OC=O.S=C1CC=C1S >> N[C@H](S)O[C@H](O)[C@@H]1CC(=S)C1=S  -3.0 ± 0.8  32.9 ± 0.8
NC(S)OC=O.S=C1CC=C1S >> N[C@H](S)O[C@H](O)SC1=CCC1=S  +2.8 ± 0.8  33.2 ± 0.9
NC(S)OC=O.S=C1CC=C1S >> N[C@H](S)O[C@H]1O[C@@H]2CC(=C2S)S1  +42.1 ± 0.8  48.9 ± 0.8